Computed activation energies (gas phase, no zero-point energy; closed-shell steps only)

C=C(C)C(=N)/C=C(\N)[SiH2]C
1. C=C(C)/C(N)=C/C(=N)[SiH2]C; Ea = 34.1 ± 0.7 kcal/mol
2. C=C(C)C#N.C=C(N)[SiH2]C; Ea = 76.2 ± 2.1 kcal/mol


C/C=C(\COC)ON
1. C=C(CC)ON.C=O; Ea = 50.7 ± 0.6 kcal/mol
2. C=CC(=C)ON.CO; Ea = 71.7 ± 0.6 kcal/mol


O=C1C=CCN=C1
1. O=C1[C@@H]2CC=N[C@H]12; Ea = 46.5 ± 0.5 kcal/mol
2. [O-]c1ccc[nH+]c1; Ea = 48.4 ± 0.5 kcal/mol
3. C#N.C=CC=C=O; Ea = 60.9 ± 0.6 kcal/mol
4. OC1=C=NCC=C1; Ea = 72.7 ± 0.5 kcal/mol
5. OC1=C=CCN=C1; Ea = 73.0 ± 0.5 kcal/mol
6. Oc1cccnc1; Ea = 88.2 ± 0.5 kcal/mol


CNC(N)(C=N)C=O
1. CNC(=N)C(O)C=N; Ea = 38.2 ± 0.6 kcal/mol
2. CN.N=CC(=N)C=O; Ea = 50.9 ± 0.6 kcal/mol
3. C/N=C(/C=N)C=O.N; Ea = 53.4 ± 0.6 kcal/mol
4. CNC([NH3+])([C-]=N)C=O; Ea = 56.5 ± 0.6 kcal/mol
5. C/N=C(\N)C=O.C=N; Ea = 76.1 ± 0.6 kcal/mol


CCC(O)(Cl)C#C/C=C\S
1. CCC(O)(Cl)C=C=CC=S; Ea = 29.9 ± 0.7 kcal/mol


C=CCOC(C=O)C(=O)O
1. C=CCO/C=C/O.O=C=O; Ea = 27.1 ± 0.4 kcal/mol
2. C=CC.O=CC(=O)C(=O)O; Ea = 44.0 ± 0.4 kcal/mol
3. O=C(O)C1=COCCCO1; Ea = 45.2 ± 0.4 kcal/mol
4. C=CCO[C@H]1C(=O)O[C@H]1O; Ea = 50.5 ± 0.4 kcal/mol
5. C=CC[OH+]/C=C/[O-].O=C=O; Ea = 51.1 ± 0.4 kcal/mol
6. O=C[C@H]1OC[C@H](CO)C1=O; Ea = 58.9 ± 0.4 kcal/mol
7. C=CCOC(C=O)=C(O)O; Ea = 65.2 ± 0.4 kcal/mol